Isomers by computed energy, kJ/mol (electronic energies, gas phase; best shapes found; machine-learned potential, ±2 kJ/mol)

COC1C=C(N)CS1  0
COC1=CC(N)CS1  18
COC#CC(N)CS  190
CO[C@@H]1SC[C@H]2[NH2+][C-]12  260
COC1=[C-]C(CS)[NH2+]1  384

C/C=C/c1ccncc1  0
C=CCc1ccncc1  19
c1cc(C2CC2)ccn1  37
C=C/C=C1/C=CN=CC1  120
C1=CN2C=CC1=CCC2  323

CCC1(C)NC1=O  0
CC/C(C)=C1\NO1  194
CC[C@@]1(C)[C@H]2ON21  238

C=CCC(=O)C(C)(F)OC  0
CO[C@@](C)(F)[C@H]1C=CCO1  6
COC(C)(F)/C=C\CC=O  10

O=C1[SiH2][C@@]2(Cl)C[C@@]12Cl  0
O=C(Cl)CC(Cl)=C=[SiH2]  40
Cl[C@@]12[C]O[C@@](Cl)(C1)[SiH2]2  173
ClC1=C2OC(Cl)(C1)[SiH2]2  183

C/N=C/CC(C)COC  0
C=C(CCOC)N(C)C  38
COC/C(C)=C\N(C)C  50
COC/C=C(/C)N(C)C  54
COC[C@@H]1C[C@@H]1N(C)C  77

B1O[C@H]2C[C@@H]1C2  0
BO/C=C/C=C  26
B1O[C@@H]2CC[C@H]12  34
BOC1C=CC1  76
BO[C@@H]1[C@@H]2C[C@@H]21  150
C=CC1[BH2-][O+]=C1  151

NC(=O)C1C=CCO1  0
N=C1C=CC(O)CO1  51
C=CC1COC(=N)O1  69
N[C@@]12C=C[C@@H](CO1)O2  102
NC1=C=CC(CO)O1  226

BN(C)SC/C(C)=C/C  0
C/C=C(\C)C[S+]1[BH2-]N1C  64
CC1CC1C[S+]1[BH2-]N1C  99

C#C/C=C(/C)F  0
C#CCC(=C)F  19
C=C=C/C=C\F  23
C#CC(=C)CF  24
C#CC(F)C=C  46
C#C[C@@H]1C[C@@H]1F  69
C=C1[C@@H]2C(F)[C@@H]12  92
F/C=C1\[C@H]2C[C@@H]12  117
FC1C=C=CC1  154